[1,2] shift of a group, calculated (electronic energies, gas phase; closed-shell steps only)

barrier in kcal/mol
C[C@H]1POOC[C@@H]1O>>CC1C(O)CO[PH]1=O  31.0 ± 2.1
ClC1(Cl)OCN=C(Br)S1>>Cl[C-]1OCN=C(Br)[S+]1Cl  39.3 ± 0.6
O=C1NC(=O)C([N+](=O)[O-])N1>>O=NOC1NC(=O)NC1=O  50.9 ± 0.7
CC(C)CC(=O)NC[N+](=O)[O-]>>CC(C)CC(=O)NCON=O  51.7 ± 0.8
CC(=O)NC[N+](=O)[O-]>>CC(=O)NCON=O  53.9 ± 0.6
O=c1cc([N+](=O)[O-])[nH]c(=O)[nH]1>>O=NOc1cc(=O)[nH]c(=O)[nH]1  59.3 ± 0.9
CNC(=O)C[N+](=O)[O-]>>CNC(=O)CON=O  64.1 ± 0.6
CC(C)CNC(=O)C[N+](=O)[O-]>>CC(C)CNC(=O)CON=O  64.7 ± 0.8
COC(O)SC>>CO[CH-][S+](C)O  79.2 ± 0.4
ClC1=NCO[C]1>>ClC1=C=NCO1  81.8 ± 2.0